Calculated start, saddle point and product (gas phase, no zero-point energy; from a machine-learned potential, ±0.02 eV)

CC1C=CCOC1=C=O → C=C[C@@H]1C(=O)C(=O)[C@@H]1C ([3,3] sigmatropic shift)

Start (Å)
C 0.336 1.391 1.471
C -0.243 0.900 0.141
C -1.285 -0.165 0.361
C -1.091 -1.435 0.006
C 0.190 -1.911 -0.608
O 1.248 -0.967 -0.459
C 0.810 0.315 -0.753
C 1.307 0.929 -1.810
O 1.772 1.514 -2.708
H 1.018 2.224 1.308
H -0.461 1.718 2.139
H 0.880 0.584 1.959
H -0.713 1.742 -0.373
H -2.211 0.132 0.838
H -1.865 -2.176 0.156
H 0.537 -2.816 -0.110
H 0.048 -2.140 -1.670

Saddle point (Å), 1.41 eV above the start
C 0.648 0.848 1.611
C -0.069 0.946 0.272
C -1.239 0.062 -0.028
C -1.120 -1.295 -0.222
C 0.082 -1.973 -0.006
O 1.410 -0.615 -0.912
C 0.802 0.499 -0.906
C 0.376 1.082 -2.111
O 0.398 1.747 -3.061
H 1.428 1.605 1.666
H -0.057 1.016 2.423
H 1.117 -0.120 1.758
H -0.375 1.981 0.112
H -2.159 0.552 -0.323
H -1.912 -1.802 -0.758
H 0.716 -1.755 0.832
H 0.231 -2.942 -0.461

Product (Å), -0.34 eV from the start
C 0.451 0.491 1.814
C 0.237 1.144 0.461
C -0.625 0.393 -0.611
C -1.135 -0.964 -0.231
C -0.832 -2.100 -0.857
O 2.614 1.347 -0.362
C 1.458 1.069 -0.473
C 0.579 0.395 -1.578
O 0.758 0.037 -2.701
H 1.207 1.038 2.374
H -0.470 0.482 2.396
H 0.790 -0.538 1.699
H -0.079 2.182 0.575
H -1.440 1.010 -0.992
H -1.806 -0.989 0.619
H -0.181 -2.122 -1.719
H -1.251 -3.038 -0.525

Changing bonds at start, saddle and product (Å; atoms numbered as listed): C5-O6 1.43, 2.10, 4.90; C3-C8 3.55, 2.83, 1.54


NC1COC(=O)N1 → N.O=C1N=CCO1 (loss of ammonia)

Start (Å)
N 0.789 0.517 1.426
C -0.178 0.634 0.353
C 0.341 0.489 -1.085
O 0.216 -0.905 -1.380
C -0.695 -1.452 -0.526
O -1.059 -2.590 -0.587
N -1.093 -0.478 0.361
H 1.410 -0.268 1.272
H 1.352 1.352 1.501
H -0.700 1.581 0.482
H 1.385 0.772 -1.185
H -0.273 1.054 -1.786
H -1.492 -0.793 1.230

Saddle point (Å), 2.20 eV above the start
N 0.579 0.355 1.403
C -0.269 0.653 0.169
C 0.400 0.390 -1.172
O 0.111 -0.964 -1.435
C -0.894 -1.399 -0.545
O -1.319 -2.515 -0.639
N -1.206 -0.419 0.360
H 1.460 -0.097 1.182
H 0.725 1.117 2.056
H -0.677 1.654 0.283
H 1.479 0.544 -1.169
H -0.046 1.029 -1.936
H -0.339 -0.439 1.518

Product (Å), 0.66 eV from the start
N 1.214 -0.418 1.573
C -1.138 1.075 -0.399
C 0.067 0.816 -1.240
O 0.086 -0.597 -1.303
C -0.919 -1.073 -0.510
O -1.083 -2.229 -0.289
N -1.706 0.010 0.008
H 1.818 -1.046 1.059
H 1.745 -0.097 2.373
H -1.505 2.060 -0.144
H 0.974 1.173 -0.751
H -0.014 1.234 -2.242
H 0.467 -0.994 1.942

Changing bonds at start, saddle and product (Å; atoms numbered as listed): N1-C2 1.45, 1.53, 3.41; N7-H13 1.01, 1.45, 3.08; N1-H13 2.64, 1.22, 1.01


O[C@@]12CC[C@]1(Cl)C2 → C=C(O)CC(=C)Cl

Start (Å)
O 1.426 -1.258 -0.897
C 0.392 -0.479 -0.435
C -0.562 -0.834 0.694
C -0.639 0.676 1.082
C 0.324 0.995 -0.046
Cl 1.558 2.210 0.053
C -0.230 0.517 -1.356
H 2.010 -1.454 -0.159
H -1.491 -1.317 0.391
H -0.084 -1.424 1.474
H -0.212 0.870 2.061
H -1.618 1.148 1.006
H -1.298 0.531 -1.538
H 0.400 0.749 -2.203

Saddle point (Å), 2.46 eV above the start
O 1.479 -1.234 -0.824
C 0.184 -0.846 -0.620
C -0.430 -0.974 0.661
C -0.559 0.958 1.095
C 0.030 1.466 -0.096
Cl 1.479 2.387 -0.016
C -0.102 0.494 -1.255
H 1.637 -2.045 -0.334
H -1.498 -1.144 0.667
H 0.098 -1.564 1.407
H -0.128 1.266 2.040
H -1.643 0.934 1.106
H -1.133 0.519 -1.623
H 0.567 0.713 -2.081

Product (Å), -0.64 eV from the start
O 1.698 -1.000 -0.509
C 0.344 -0.943 -0.373
C -0.409 -1.950 0.075
C -0.691 2.004 1.059
C 0.140 1.508 0.147
Cl 1.733 2.176 -0.022
C -0.203 0.387 -0.795
H 2.004 -1.858 -0.204
H -1.476 -1.834 0.155
H 0.029 -2.894 0.366
H -0.397 2.809 1.714
H -1.684 1.590 1.154
H -1.287 0.311 -0.850
H 0.177 0.626 -1.789

Changing bonds at start, saddle and product (Å; atoms numbered as listed): C2-C5 1.53, 2.38, 2.51; C3-C4 1.56, 1.98, 4.08